Calculated relative energies of isomers, kJ/mol (gas phase, no zero-point energy; best shapes found; from a machine-learned potential, ±3 kJ/mol)

| isomer | energy |
|---|---|
| C=NC1=C(OC)CCC1 | 0 |
| C/N=C1\CC=CC1OC | 18 |
| C=CCC(=C=NC)OC | 141 |
| C=CCC1=[C-][NH+](C)CO1 | 249 |

| isomer | energy |
|---|---|
| C=Cc1nccc(C(C)=O)n1 | 0 |
| C=C=C1N=CCC(C(C)=O)=N1 | 180 |
| C/C=C1\N=C=CC(C(C)=O)=N1 | 262 |